Computed reactions and their energies (gas phase, no zero-point energy; products apart; closed-shell steps only)

reaction, reaction energy (kcal/mol)
OB(O)CCC(F)F >> F.OB(O)C/C=C\F  20.1 ± 0.6
OB(O)CCC(F)F >> F.OB(O)C/C=C/F  21.2 ± 0.6
OB(O)CCC(F)F >> CCC(F)F.O=BO  22.2 ± 0.6
OB(O)CCC(F)F >> OB(O)CC(F)CF  3.9 ± 0.6
COCCF >> C=COC.F  7.1 ± 0.3
COCCF >> C=CF.CO  15.6 ± 0.3
COCCF >> COC(C)F  -13.4 ± 0.3
COCCF >> C=O.CCF  6.7 ± 0.3
COCCF >> C1COC1.F  13.1 ± 0.4
COCCF >> C.O=CCF  1.2 ± 0.4
COCCF >> C=[O+][CH2-].CF  74.6 ± 0.4
COCCF >> CO/C=C\F.[H][H]  36.7 ± 0.3
O=C(O)CCCCC(=O)O >> OC1=CCCCC(O)(O)O1  35.0 ± 0.4
O=C(O)CCCCC(=O)O >> C=C(O)O.C=CCC(=O)O  51.4 ± 0.4
O=C(O)CCCCC(=O)O >> O=C(O)CCCC=C(O)O  25.9 ± 0.4
O=C(O)CCCCC(=O)O >> CCCCC(=O)O.O=C=O  -4.6 ± 0.4
O=C(O)CCCCC(=O)O >> O.O=C=CCCCC(=O)O  38.3 ± 0.4
O=C(O)CCCCC(=O)O >> O=C(O)C1CCC1.O=CO  34.1 ± 0.4
O=C(O)CCCCC(=O)O >> O=C(O)CCCCO.[C-]#[O+]  28.5 ± 0.4
N#CCCCC1CO1 >> CC(=O)CCCC#N  -29.9 ± 0.6
N#CCCCC1CO1 >> N#CCC/C=C/CO  -9.8 ± 0.6
N#CCCCC1CO1 >> N#CCCCCC=O  -21.5 ± 0.6
N#CCCCC1CO1 >> N#CCC/C=C\CO  -9.6 ± 0.6
N#CCCCC1CO1 >> [C]1CC[C@@H]([C@@H]2CO2)N1  38.7 ± 0.6
N#CCCCC1CO1 >> N=C=CCCC1CO1  27.7 ± 0.6
COP(=O)(CCC(F)(F)F)OC >> COP(O)(=CCC(F)(F)F)OC  40.0 ± 0.8
COP(=O)(CCC(F)(F)F)OC >> COP1(O)(CCC(F)(F)F)CO1  48.5 ± 0.8
COP(=O)(CCC(F)(F)F)OC >> COP(=O)(CC=C(F)F)OC.F  32.8 ± 0.8
COP(=O)(CCC(F)(F)F)OC >> COP1(F)(OC)CCC(F)(F)O1  10.9 ± 0.8
COP(=O)(CCC(F)(F)F)OC >> C=O.CO[PH](=O)CCC(F)(F)F  46.4 ± 0.8
COP(=O)(CCC(F)(F)F)OC >> C=P(OC)(OC)OCC(F)(F)F  55.8 ± 0.8
COP(=O)(CCC(F)(F)F)OC >> COP(=O)(CC(F)(F)CF)OC  15.9 ± 0.8
CP(C)(=O)CC[N+](=O)[O-] >> CP1(C)(O)CC=[N+]([O-])O1  21.8 ± 0.6
CP(C)(=O)CC[N+](=O)[O-] >> CP(C)(=O)CCON=O  2.7 ± 0.6
CP(C)(=O)CC[N+](=O)[O-] >> CP(C)(=O)C/C=[N+](\[O-])O  10.2 ± 0.6
CP(C)(=O)CC[N+](=O)[O-] >> C=C.CP(C)(=O)ON=O  9.0 ± 0.6
CP(C)(=O)CC[N+](=O)[O-] >> CP(C)(=O)C/C=[N+](/[O-])O  12.9 ± 0.6